Ring closure (ring of 5), calculated barrier (gas phase, electronic energies; from a machine-learned potential, ±0.7 kcal/mol)

(barrier; kcal/mol)
- C/C=C/C(=C=N)C(C)C → CC1C=C(C(C)C)[C]N1: 40.3
- CP(C)CN([N+]#N)[B-](F)(F)F → CP1(C)=NN=[N+]([B-](F)(F)F)C1: 14.2
- C=NBC(=C)N → [NH2+]=C1[BH-]=NCC1: 27.1
- C=CN1COC=C(C)C1=S → CC1=COC[N+]2=C1SC[CH-]2: 37.1
- C=C1CC(N)(CCl)OC1=C=N → NC1(CCl)CC2=C([C]NC2)O1: 40.0
- C=C(C=S)C=C=S → C=C1C=[S+]C([S-])=C1: 4.1